Calculated relative energies of isomers, eV (gas phase, no zero-point energy; best shapes found; ±0.03 eV)

isomer,energy
C=C(C(=N)C(O)SC)C(=O)O,0.00
C=C=C(N=C(O)O)C(O)SC,1.25
C=C1C(C(O)SC)=NC1(O)O,1.35